Lowest calculated barriers found (gas phase, electronic energies; products apart)

{"reactant": "O/C(F)=C/CS", "reactions_kj_mol": [{"product": "F.O=C=CCS", "barrier": 202, "reaction_energy": 36, "error": 2, "type": "loss of hydrogen fluoride"}, {"product": "C=CC(=O)F.S", "barrier": 218, "reaction_energy": -13, "error": 2, "type": "loss of hydrogen sulfide"}, {"product": "O=C(F)CCS", "barrier": 228, "reaction_energy": -103, "error": 2, "type": "[1,3] hydrogen shift"}, {"product": "O[C@H](F)[C@H]1CS1", "barrier": 276, "reaction_energy": -33, "error": 9}]}

{"reactant": "CC(N)(S)/C=C\\S", "reactions_kj_mol": [{"product": "C/C(N)=C\\C=S.S", "barrier": 88, "reaction_energy": 25, "error": 2, "type": "loss of hydrogen sulfide"}, {"product": "CC([NH3+])([S-])/C=C\\S", "barrier": 141, "reaction_energy": 85, "error": 2, "type": "[1,3] hydrogen shift"}, {"product": "CC(N)(S)CC=S", "barrier": 260, "reaction_energy": -4, "error": 2, "type": "[1,3] hydrogen shift"}, {"product": "C[C@]1(N)S[C@@H]1CS", "barrier": 270, "reaction_energy": -18, "error": 2}]}